Loss of ethylene, calculated (gas phase, electronic energies; products apart; closed-shell steps only)

(barrier, reaction energy; kJ/mol)
CCO/C=C(\S)CC → C=C.CCC(S)C=O: 201 ± 2, 50 ± 2
CCN/C=C(\F)NC → C=C.CNC(F)C=N: 252 ± 2, 69 ± 2
CCCC(C)=O → C=C.C=C(C)O: 263 ± 1, 154 ± 1
CCCC(=O)CBr → C=C.C=C(O)CBr: 265 ± 2, 150 ± 2
C=NCCCSC → C=C.C=NCSC: 298 ± 2, 114 ± 2
CCC(=S)[C@@](C)([SiH3])[C@@]1(C)CO1 → C=C.C[C@]1([C@](C)([SiH3])C=S)CO1: 323 ± 9, 129 ± 3